Loss of ethylene, calculated (gas phase, no zero-point energy; products apart; closed-shell steps only; from a machine-learned potential, ±0.7 kcal/mol)

barrier, reaction energy in kcal/mol
C#CC(S)CC → C=C.C=C=CS: 59.3, 25.5
CCN/C=N/C(C)Cl → C=C.CC(Cl)NC=N: 60.0, 26.3
C/C=C(/NN)N(C=O)CC → C=C.CC/C(=N\C=O)NN: 60.9, 16.6
C=C1CN=C1OC(=O)OCC → C=C.C=C1CN=C1OC(=O)O: 69.1, 21.2
CCN(C)SCC(C)OC → C=C.CNSCC(C)OC: 72.7, 21.7
CCN1[C@H](Cl)O[SiH2][C@@]1(C)NN → C=C.C[C@]1(NN)N[C@H](Cl)O[SiH2]1: 84.2, 22.2